Easiest reactions found, calculated (gas phase, no zero-point energy; reactants and products apart; closed-shell steps only)

**C#N.c1ccc(OC2CO2)cc1**

| product | barrier (kJ/mol) | reaction energy (kJ/mol) | kind |
|---|---|---|---|
| N#CC(CO)Oc1ccccc1 | 163 ± 4 | -140 ± 4 |  |
| C1=C[C@@]2(O[C@H]3CO3)C=C[C@@H]1C=N2 | 173 ± 4 | +88 ± 4 | [4+2] cycloaddition |
| C1=C[C@H]2C=N[C@@H]1C=C2O[C@@H]1CO1 | 193 ± 4 | +100 ± 4 | [4+2] cycloaddition |
| C1=C[C@H]2N=C[C@@H]1C=C2O[C@@H]1CO1 | 194 ± 4 | +100 ± 4 | [4+2] cycloaddition |
| C1=C[C@H]2C=N[C@@H]1C=C2O[C@H]1CO1 | 196 ± 4 | +101 ± 4 | [4+2] cycloaddition |
| C1=C[C@H]2N=C[C@@H]1C=C2O[C@H]1CO1 | 201 ± 4 | +100 ± 4 | [4+2] cycloaddition |
| N#CC1(OC2CO2)C=CCC=C1 | 224 ± 4 | +50 ± 4 | addition |


**C[C@H]1CCN(O)[C@@H](C)N1C**

| product | barrier (kJ/mol) | reaction energy (kJ/mol) | kind |
|---|---|---|---|
| CC1CC[NH+]([O-])C(C)N1C | 205 ± 3 | +61 ± 3 | [1,2] hydrogen shift |
| CC[C@H](C)N(C)[C@H](C)N=O | 453 ± 3 | +91 ± 3 |  |


**C=[N+](C)[O-].N#CCC1CO1**

| product | barrier (kJ/mol) | reaction energy (kJ/mol) | kind |
|---|---|---|---|
| CN1CN=C(CC2CO2)O1 | 55 ± 3 | -100 ± 3 | [3+2] cycloaddition |
| N#C/C=C/CO.[CH]N(C)O | 158 ± 3 | +72 ± 3 |  |
| CN(O)C[C@H]1O[C@@H]1CC#N | 181 ± 3 | -105 ± 3 | addition |
| CN1COC(CC#N)CO1 | 187 ± 3 | -163 ± 3 |  |
| CN1COCC(CC#N)O1 | 205 ± 3 | -168 ± 3 |  |
| C=C(CC#N)OCN(C)O | 218 ± 9 | -124 ± 3 |  |
| C=NC.C=O.N#CCC=O | 335 ± 3 | -120 ± 3 | loss of formaldehyde |


**ClCC1CO1.NO**

| product | barrier (kJ/mol) | reaction energy (kJ/mol) | kind |
|---|---|---|---|
| NOCC(O)CCl | 191 ± 2 | -125 ± 2 |  |
| NOC(CO)CCl | 192 ± 2 | -122 ± 2 |  |
| ONCC(O)CCl | 197 ± 2 | -149 ± 2 |  |
| Cl.NOCC1CO1 | 217 ± 2 | +11 ± 2 |  |


**CCCC(CC)(CN)OCC**

| product | barrier (kJ/mol) | reaction energy (kJ/mol) | kind |
|---|---|---|---|
| C=C.CCCC(O)(CC)CN | 304 ± 3 | +65 ± 3 | loss of ethylene |
| CC=O.CCCC(CC)CN | 378 ± 9 | +32 ± 3 | loss of acetaldehyde |
| CC.CCC/C(=C/N)OCC | 472 ± 3 | +72 ± 3 | loss of ethane |


**C=[N+](C)[O-].OC1CO1**

| product | barrier (kJ/mol) | reaction energy (kJ/mol) | kind |
|---|---|---|---|
| CN(O)COCC=O | 38 ± 3 | -118 ± 2 |  |
| CN(O)CC1(O)CO1 | 166 ± 2 | -109 ± 2 | addition |